Easiest reactions found, calculated (gas phase, no zero-point energy; products apart; closed-shell steps only; ±0.03 eV)

reaction, barrier, reaction energy (eV)
CN[C@H]1[C@@H](F)[C@]1(C)SS>>CN[C@H](S)[C@@]1(C)S[C@@H]1F  2.09  -0.43
C=C(C)C/N=C/CS>>C=C(C)CN/C=C/S  2.79  0.15
C=C(C)C/N=C/CS>>CC1(C)CN1/C=C\S  2.86  0.48
C=C(C)C/N=C/CS>>C[C@H]1C=N[C@@H](CS)C1  3.00  -0.86
C=C(C)C/N=C/CS>>C#CC.C=NCCS  3.17  1.72
C=C=C(OCC)N(C)CN>>C=C/C(=N/C)OCC.C=N  1.48  -0.04
C=C=C(OCC)N(C)CN>>C=C/C(=N\C)OCC.C=N  1.70  -0.24
C=C=C(OCC)N(C)CN>>C=C.C=CC(=O)N(C)CN  1.72  -0.85
C=C=C(OCC)N(C)CN>>C=C(CC)C(=O)N(C)CN  2.49  -2.07
C=C=C(OCC)N(C)CN>>C=C.C=C=C(O)N(C)CN  3.11  0.83
C=C=C(OCC)N(C)CN>>CCOC1=CCNCN1C  3.22  -1.26
C=C=C(OCC)N(C)CN>>C=C(C)/C(=N/CN)OCC  3.29  -1.24
CCN(C=O)Cc1ccc(N)cc1>>C=C1C=CC(N)=CC1O/C=N/CC  3.09  2.03
CCN(C=O)Cc1ccc(N)cc1>>CCN(C=O)CC1=CCC(=N)C=C1  3.59  1.17